Loss of methylamine, calculated barrier and reaction energy (gas phase, electronic energies; products apart; closed-shell steps only)

(barrier, reaction energy; kcal/mol)
C=C/C=C\CNC>>C=C=CC=C.CN  62.8 ± 0.6  28.4 ± 0.5
CC[C@@]1(NC)C[C@@H]1Cl>>C/C=C1/CC1Cl.CN  76.0 ± 0.6  29.9 ± 0.6
CCCCNCNC>>C=NCCCC.CN  57.6 ± 0.6  15.1 ± 0.6
CC(N)N(C)CN>>C/C=N/CN.CN  88.7 ± 0.5  15.5 ± 0.5
CNCOC(O)(Cl)NC>>CN.CNCOC(=O)Cl  39.8 ± 0.6  2.6 ± 0.6
CCC(CCCl)NPNC>>CCC(CCCl)N=P.CN  48.0 ± 0.7  36.5 ± 0.7
CNNC(O)C(=O)F>>CN.N=C(O)C(=O)F  54.8 ± 0.6  -13.7 ± 0.6
CC(=O)NC(CN)C(=O)O>>CC(=O)/N=C\C(=O)O.CN  107.4 ± 0.7  38.4 ± 0.7
CN[C@@](C)(O)[C@@H](C)Cl>>CC(=O)C(C)Cl.CN  38.5 ± 0.6  12.8 ± 0.6
CCC(ONC)C(C)C>>CC(C)C(C)C=O.CN  71.5 ± 2.1  -24.1 ± 0.6
CC[C@@](C)(F)[C@@H](N)NC>>CCC(C)(F)C=N.CN  55.4 ± 0.6  17.1 ± 0.6